Lowest calculated barriers found (gas phase, electronic energies; reactants and products apart; ±0.6 kcal/mol)

reactant: CC1=CN(N)C1.OC/C(O)=N/O
product: CC1(C(O)(CO)N=O)CN(N)C1
barrier: 37.7 kcal/mol
reaction energy: -6.8 kcal/mol

reactant: CC1=CN(N)C1.OC/C(O)=N/O
product: CC1(N(O)C(=O)CO)CN(N)C1
barrier: 41.6 kcal/mol
reaction energy: -30.1 kcal/mol


reactant: COC1(C)BN1C=S
product: COB/C(C)=N/C=S
barrier: 19.8 kcal/mol
reaction energy: -35.6 kcal/mol


reactant: CPC(C=O)C[SiH](C)C
product: CPC1CO[Si](C)(C)C1
barrier: 44.8 kcal/mol
reaction energy: -36.8 kcal/mol

reactant: CPC(C=O)C[SiH](C)C
product: CP[C@@H]1C[C@@H]1O[SiH](C)C
barrier: 54.0 kcal/mol
reaction energy: -6.2 kcal/mol

reactant: CPC(C=O)C[SiH](C)C
product: C/P=C/C[SiH](C)C.C=O
barrier: 60.3 kcal/mol
reaction energy: +29.4 kcal/mol

reactant: CPC(C=O)C[SiH](C)C
product: C=[Si](C)C.CP/C=C\O
barrier: 77.1 kcal/mol
reaction energy: +47.4 kcal/mol

reactant: CPC(C=O)C[SiH](C)C
product: CC(C=O)PC[SiH](C)C
barrier: 85.8 kcal/mol
reaction energy: -2.2 kcal/mol